Calculated barriers for different R in [R]CS(=O)(=O)Cl with phosphaethene (addition) (gas phase, electronic energies; relative to separate molecules; lowest routes found; ±0.7 kcal/mol)

R = mercapto: C=P.O=S(=O)(Cl)CS → O=S(Cl)(=CS)OCP

| R | barrier relative to R = H (kcal/mol) | reaction energy (kcal/mol) |
|---|---|---|
| cyano | -8.1 | 21.8 |
| carboxy | -7.7 | 19.9 |
| carbamoyl | -5.3 | 26.1 |
| mercapto | -3.7 | 29.4 |
| silyl | -3.7 | 24.4 |
| bromo | -3.1 | 30.8 |
| 4-fluorophenyl | -2.0 | 29.2 |
| 4-methoxyphenyl | -1.0 | 30.9 |
| ethyl | -0.6 | 31.7 |
| H | 0.0 | 31.5 |
(R = H: 54.3 kcal/mol)